[1,3] hydrogen shift, calculated (electronic energies, gas phase; closed-shell steps only)

(barrier, reaction energy; kJ/mol)
C=CC(OC#N)S(C)=O | C=C[C-](OC#N)[S+](C)O | 186 ± 3 | +95 ± 3
Cc1ccoc1C=O | C=C1C=COC1C=O | 406 ± 1 | +87 ± 1
CC1=CC(=C=CN)C1 | CC1=C/C(=C\C=N)C1 | 284 ± 3 | -82 ± 2
BCC(N)(S)CC | [BH2-]=CC([NH3+])(S)CC | 181 ± 2 | +112 ± 2
NC(=O)[SiH2]C1CC1=S | N/C(O)=[SiH]\C1CC1=S | 206 ± 2 | +126 ± 2
COB1C(=C=NO)OC1N | COB1/C(=C\N=O)OC1N | 205 ± 3 | -43 ± 3
CC(=O)C(Br)C=S | C=C(O)C(Br)C=S | 296 ± 2 | +44 ± 2
[BH3-]/[O+]=C(/Cl)CCC | BOC(Cl)CCC | 62 ± 2 | -149 ± 2
CCC1(C=N)CN1C | CCC1([C-]=N)C[NH+]1C | 252 ± 2 | +238 ± 2
C=CC(OC#N)S(C)(=O)=O | C=CC(OC#N)S(=C)(=O)O | 270 ± 3 | +186 ± 3
C#CC(C)(C)C(=O)NC | C#CC(C)(C)/C(O)=N\C | 207 ± 3 | +81 ± 3
C#CCC(=N)C(N)CC | C#C/C=C(/N)C(N)CC | 254 ± 3 | -21 ± 3
CC(N)(N)/C=C(\F)CN | CC(N)([NH3+])/[C-]=C(\F)CN | 272 ± 3 | +247 ± 3
C/C(=C/N)C(=S)C(C)(N)Cl | C[C@@H](C=N)C(=S)[C@](C)(N)Cl | 268 ± 3 | +10 ± 3
[BH3-]/[O+]=C/CC(C)C | BOCCC(C)C | 63 ± 2 | -157 ± 2